Calculated barriers (gas phase, electronic energies; relative to separate molecules; from a machine-learned potential)

# COC1(C)ONC(C)=C1N
→ CO[C@@]1(C)O[C@]1(N)C(C)=N: Ea = 108 ± 3 kJ/mol  ([1,3] shift of a group)
→ COC(N)(C(C)=N)C(C)=O: Ea = 142 ± 9 kJ/mol
→ CO[C@@]1(C)O[C@@]1(N)C(C)=N: Ea = 146 ± 3 kJ/mol  ([1,3] shift of a group)
→ C=O.CC1=C(N)C(C)NO1: Ea = 214 ± 3 kJ/mol  (loss of formaldehyde)
→ CO[C@@]1(C)O[N-][C@@H](C)C1=[NH2+]: Ea = 272 ± 3 kJ/mol  ([1,2] hydrogen shift)
→ C.COc1onc(C)c1N: Ea = 275 ± 3 kJ/mol  (loss of methane)


# C/C=C(\O)S.CCC#CPN
→ CC/C(=C\PN)C(C)C(O)=S: Ea = 76 ± 3 kJ/mol  (addition)


# CC(=O)C=C=C(NCN)ON
→ C=N.CC(=O)/C=C\C(=N)ON: Ea = 160 ± 3 kJ/mol
→ C=N.CC(=O)/C=C/C(=N)ON: Ea = 167 ± 3 kJ/mol
→ CC(=O)CC#CNCN.N=O: Ea = 222 ± 3 kJ/mol
→ CC(=O)C=C=C=NCN.NO: Ea = 250 ± 3 kJ/mol